Calculated reactions, lowest barriers found (gas phase, electronic energies; reactants and products apart)

{
 "reactant": "COPC(C)(O)[SiH3]",
 "reactions_kj_mol": [
  {
   "product": "COPC(C)[SiH2]O",
   "barrier": 207,
   "reaction_energy": -187,
   "error": 2
  },
  {
   "product": "CO/P=C(\\C)[SiH3].O",
   "barrier": 228,
   "reaction_energy": 5,
   "error": 2,
   "type": "loss of water"
  },
  {
   "product": "COPC(C)=[SiH2].O",
   "barrier": 267,
   "reaction_energy": 102,
   "error": 2,
   "type": "loss of water"
  },
  {
   "product": "C=C([SiH3])POC.O",
   "barrier": 277,
   "reaction_energy": 40,
   "error": 2,
   "type": "loss of water"
  },
  {
   "product": "CC(=O)[SiH3].COP",
   "barrier": 329,
   "reaction_energy": 74,
   "error": 2
  }
 ]
}

* * *

{
 "reactant": "CC(Cl)C1=NC1.CPC1(C)CC1",
 "reactions_kj_mol": [
  {
   "product": "C[C@H](Cl)[C@@H]1CN1P(C)C1(C)CC1",
   "barrier": 186,
   "reaction_energy": -163,
   "error": 4,
   "type": "addition"
  },
  {
   "product": "C=C(CC)PC.CC(Cl)C1=NC1",
   "barrier": 331,
   "reaction_energy": -20,
   "error": 9
  }
 ]
}

* * *

{
 "reactant": "CC(F)([SiH3])C=N",
 "reactions_kj_mol": [
  {
   "product": "C/C(F)=C\\N[SiH3]",
   "barrier": 119,
   "reaction_energy": -55,
   "error": 2,
   "type": "[1,3] shift of a group"
  },
  {
   "product": "CC(C=N)[SiH2]F",
   "barrier": 174,
   "reaction_energy": -226,
   "error": 2
  },
  {
   "product": "CC(F)([SiH2-])C=[NH2+]",
   "barrier": 192,
   "reaction_energy": 114,
   "error": 2,
   "type": "[1,4] hydrogen shift"
  },
  {
   "product": "C=C([SiH3])C=N.F",
   "barrier": 234,
   "reaction_energy": 26,
   "error": 2,
   "type": "loss of hydrogen fluoride"
  },
  {
   "product": "CC(=[SiH2])C=N.F",
   "barrier": 289,
   "reaction_energy": 95,
   "error": 2,
   "type": "loss of hydrogen fluoride"
  },
  {
   "product": "CC1(F)CN[SiH2]1",
   "barrier": 290,
   "reaction_energy": -59,
   "error": 2
  }
 ]
}

* * *

{
 "reactant": "C=CCC(C)Cl.P",
 "reactions_kj_mol": [
  {
   "product": "C[C@H](P)C[C@H](C)Cl",
   "barrier": 187,
   "reaction_energy": -107,
   "error": 2,
   "type": "addition"
  },
  {
   "product": "CC(Cl)CCCP",
   "barrier": 196,
   "reaction_energy": -106,
   "error": 2,
   "type": "addition"
  }
 ]
}